Computed reactions, easiest found (gas phase, electronic energies; reactants and products apart; closed-shell steps only)

Reactant: CC1=CC(N)N1.O=C1CC(=O)C1
Product: CC1=N[C@H](N)[C@H]1C1(O)CC(=O)C1
Barrier: 20.4 ± 0.8 kcal/mol
Reaction energy: -26.6 ± 0.8 kcal/mol

Reactant: CC1=CC(N)N1.O=C1CC(=O)C1
Product: CC1=N[C@H](N)[C@H]1OC1CC(=O)C1
Barrier: 43.8 ± 0.8 kcal/mol
Reaction energy: -14.8 ± 0.8 kcal/mol

Reactant: CC1=CC(N)N1.O=C1CC(=O)C1
Product: CC1=CC(NCC(=O)CC=O)N1
Barrier: 68.8 ± 2.2 kcal/mol
Reaction energy: -15.1 ± 0.8 kcal/mol


Reactant: C[Si](C)(C)c1cccnc1C(=O)O
Product: C[Si](C)(C)c1cccnc1O.[C-]#[O+]
Barrier: 89.4 ± 0.9 kcal/mol
Reaction energy: 15.4 ± 0.9 kcal/mol


Reactant: CCO.OC1=CCC1
Product: CCOC1(O)CCC1
Barrier: 47.5 ± 0.3 kcal/mol
Reaction energy: -25.9 ± 0.3 kcal/mol

Reactant: CCO.OC1=CCC1
Product: CCO[C@H]1CC[C@@H]1O
Barrier: 60.9 ± 0.3 kcal/mol
Reaction energy: -18.6 ± 0.3 kcal/mol

Reactant: CCO.OC1=CCC1
Product: OCCC1(O)CCC1
Barrier: 89.1 ± 0.3 kcal/mol
Reaction energy: -24.8 ± 0.3 kcal/mol


Reactant: CSCC(C)NO
Product: CSCC(C)=N.O
Barrier: 63.7 ± 0.5 kcal/mol
Reaction energy: -28.3 ± 0.5 kcal/mol

Reactant: CSCC(C)NO
Product: CSCC(C)[NH2+][O-]
Barrier: 71.4 ± 0.5 kcal/mol
Reaction energy: 16.4 ± 0.5 kcal/mol

Reactant: CSCC(C)NO
Product: C=CCSC.NO
Barrier: 78.4 ± 0.5 kcal/mol
Reaction energy: 23.5 ± 0.5 kcal/mol

Reactant: CSCC(C)NO
Product: C=C(C)NO.CS
Barrier: 78.7 ± 0.6 kcal/mol
Reaction energy: 20.8 ± 0.5 kcal/mol


Reactant: C1=CCC1.C=COC
Product: COCCC1C=CC1
Barrier: 36.0 ± 0.3 kcal/mol
Reaction energy: -20.8 ± 0.3 kcal/mol

Reactant: C1=CCC1.C=COC
Product: CO[C@H](C)[C@@H]1C=CC1
Barrier: 41.6 ± 0.3 kcal/mol
Reaction energy: -22.7 ± 0.3 kcal/mol

Reactant: C1=CCC1.C=COC
Product: C[C@H]1OC[C@H]2CC[C@H]21
Barrier: 72.8 ± 0.5 kcal/mol
Reaction energy: -49.1 ± 0.3 kcal/mol


Reactant: C1=CCC=C1.N#CCC1=CCC1
Product: N#CC[C@]12CC[C@H]1[C@H]1C=C[C@@H]2C1
Barrier: 17.9 ± 0.9 kcal/mol
Reaction energy: -31.4 ± 0.8 kcal/mol


Reactant: Br.N#Cc1ccc(C2=CCC2)cc1
Product: N#Cc1ccc(C2(Br)CCC2)cc1
Barrier: 26.5 ± 0.9 kcal/mol
Reaction energy: -20.4 ± 0.9 kcal/mol

Reactant: Br.N#Cc1ccc(C2=CCC2)cc1
Product: N#CC1=CC/C(=C2/CCC2Br)C=C1
Barrier: 32.1 ± 0.9 kcal/mol
Reaction energy: 8.3 ± 0.9 kcal/mol

Reactant: Br.N#Cc1ccc(C2=CCC2)cc1
Product: N#Cc1ccc([C@H]2CC[C@@H]2Br)cc1
Barrier: 35.0 ± 0.9 kcal/mol
Reaction energy: -21.5 ± 0.9 kcal/mol

Reactant: Br.N#Cc1ccc(C2=CCC2)cc1
Product: N#CC1=CCC(Br)(C2=CCC2)C=C1
Barrier: 42.6 ± 1.0 kcal/mol
Reaction energy: 16.1 ± 0.9 kcal/mol

Reactant: Br.N#Cc1ccc(C2=CCC2)cc1
Product: N#CC1=C[C@H](Br)[C@@H](C2=CCC2)C=C1
Barrier: 51.6 ± 0.9 kcal/mol
Reaction energy: 17.8 ± 0.9 kcal/mol


Reactant: C=CC=C.COCC1=CCC1
Product: C=C[C@H](C)[C@@H]1CC=C1COC
Barrier: 36.3 ± 0.5 kcal/mol
Reaction energy: -22.7 ± 0.4 kcal/mol


Reactant: O=[N+]([O-])Oc1ccccn1
Product: O=c1ccccn1[N+](=O)[O-]
Barrier: 20.7 ± 0.7 kcal/mol
Reaction energy: -4.1 ± 0.7 kcal/mol

Reactant: O=[N+]([O-])Oc1ccccn1
Product: O=NOC1C=CC=NC1=O
Barrier: 36.2 ± 2.1 kcal/mol
Reaction energy: -6.5 ± 0.7 kcal/mol


Reactant: CCc1ncccc1CF
Product: C[C@H]1[C@@H]2C(CF)=CC=CN12
Barrier: 83.6 ± 2.2 kcal/mol
Reaction energy: 43.9 ± 0.7 kcal/mol

Reactant: CCc1ncccc1CF
Product: C[C@H]1[C@H]2C(CF)=CC=CN12
Barrier: 88.1 ± 2.1 kcal/mol
Reaction energy: 45.2 ± 0.7 kcal/mol


Reactant: Cc1ccc(-c2cccnc2O)cc1
Product: Cc1ccc(-c2ccc[nH]c2=O)cc1
Barrier: 35.8 ± 1.0 kcal/mol
Reaction energy: -0.4 ± 1.0 kcal/mol

Reactant: Cc1ccc(-c2cccnc2O)cc1
Product: CC1=CC/C(=C2/C=CC=NC2=O)C=C1
Barrier: 51.8 ± 1.0 kcal/mol
Reaction energy: 44.1 ± 1.0 kcal/mol


Reactant: CCC(C)(OC)[SiH2]CS
Product: CCC(C)(CS)[SiH2]OC
Barrier: 46.2 ± 0.7 kcal/mol
Reaction energy: -32.3 ± 0.6 kcal/mol

Reactant: CCC(C)(OC)[SiH2]CS
Product: CC/C(C)=[SiH]/CS.CO
Barrier: 64.3 ± 0.6 kcal/mol
Reaction energy: 32.8 ± 0.6 kcal/mol

Reactant: CCC(C)(OC)[SiH2]CS
Product: CC[C@](C)(OC)[Si@@H](C)S
Barrier: 68.2 ± 0.6 kcal/mol
Reaction energy: -30.2 ± 0.6 kcal/mol

Reactant: CCC(C)(OC)[SiH2]CS
Product: CCC(C)(C[SiH2]S)OC
Barrier: 70.2 ± 2.1 kcal/mol
Reaction energy: -25.9 ± 0.6 kcal/mol

Reactant: CCC(C)(OC)[SiH2]CS
Product: C=S.CCC(C)([SiH3])OC
Barrier: 75.0 ± 0.6 kcal/mol
Reaction energy: 34.9 ± 0.6 kcal/mol

Reactant: CCC(C)(OC)[SiH2]CS
Product: C.C/C=C(\OC)[SiH2]CS
Barrier: 82.0 ± 2.1 kcal/mol
Reaction energy: 14.8 ± 0.6 kcal/mol